Reactions found by calculation (electronic energies, gas phase; reactants and products apart; closed-shell steps only; from a machine-learned potential)

C1=[CH:2]C[CH:3]=C1.FCC[OH:1] → FCC[O:1][CH:3]1C=C[CH2:2]C1 (addition): broken O1–H4; formed O1–C3, H4–C2; activation energy 215 ± 3 kJ/mol; ΔE -43 ± 3 kJ/mol

C1=[CH:2]C[CH:3]=C1.O[CH2:1]CF → O[C@H:1](CF)[C@H:2]1C=C[CH2:3]C1 (addition): broken C1–H4; formed C1–C2, H4–C3; activation energy 227 ± 9 kJ/mol; ΔE -88 ± 3 kJ/mol

C1=C[CH:3]=[CH:2]C1.FCC[OH:1] → FCC[O:1][CH:2]1CC=C[CH2:3]1 (addition): broken O1–H4; formed O1–C2, H4–C3; activation energy 232 ± 3 kJ/mol; ΔE -43 ± 3 kJ/mol

C1=[CH:2]C[CH:3]=C1.OC[CH2:1]F → OC[C@H:1](F)[C@@H:2]1C=C[CH2:3]C1 (addition): broken C1–H4; formed C1–C2, H4–C3; activation energy 235 ± 3 kJ/mol; ΔE -94 ± 3 kJ/mol

C1=[CH:2]C[CH:3]=C1.OC[CH2:1]F → OC[C@@H:1](F)[C@@H:2]1C=C[CH2:3]C1 (addition): broken C1–H4; formed C1–C2, H4–C3; activation energy 237 ± 3 kJ/mol; ΔE -94 ± 3 kJ/mol


O=S(CF)([CH3:1])=[O:2] → O=S(CF)(=[CH2:1])[OH:2] ([1,3] hydrogen shift): broken C1–H3; formed O2–H3; activation energy 266 ± 2 kJ/mol; ΔE 190 ± 2 kJ/mol

CS(=O)([CH2:1]F)=[O:2] → CS(=O)(=[CH:1]F)[OH:2] ([1,3] hydrogen shift): broken C1–H3; formed O2–H3; activation energy 272 ± 2 kJ/mol; ΔE 224 ± 2 kJ/mol

C[S:3](=O)([CH2:1][F:2])=[O:4] → C[S:3]1(=O)([F:2])[CH2:1][O:4]1 (rearrangement): broken C1–F2; formed C1–O4, F2–S3; activation energy 327 ± 2 kJ/mol; ΔE 192 ± 2 kJ/mol

O=S(=O)([CH2:1][F:2])[CH3:3] → O=S1(=O)[CH2:1][CH2:3]1.[FH:2] (loss of hydrogen fluoride): broken C1–F2, C3–H4; formed C1–C3, F2–H4; activation energy 362 ± 3 kJ/mol; ΔE 112 ± 2 kJ/mol

O=[S:3](=O)([CH2:1][F:2])[CH3:4] → O=[S:3](=O)([CH2:1][CH3:4])[F:2] (rearrangement): broken C1–F2, S3–C4; formed C1–C4, F2–S3; activation energy 396 ± 2 kJ/mol; ΔE -87 ± 2 kJ/mol


CO/[CH:3]=C/C=[CH2:2].C[CH:1](C)CF → CO[CH:3](/C=C\[CH3:2])[C:1](C)(C)CF (addition): broken C1–H4; formed C1–C3, H4–C2; activation energy 222 ± 9 kJ/mol; ΔE -76 ± 3 kJ/mol

C=C/[CH:2]=C/[O:3]C.C[CH:1](C)CF → C=C[CH:2]([CH-][OH+:3]C)[C:1](C)(C)CF (addition): broken C1–H4; formed C1–C2, H4–O3; activation energy 434 ± 3 kJ/mol; ΔE 269 ± 3 kJ/mol


C=[N:1][CH:2]1CN=[CH:3]1.F[C@@H]1CC[C@H]1[OH:4] → C=[NH+:1][CH-:2]C/N=[CH:3]\[O:4][C@@H]1CC[C@H]1F (two become one): broken C2–C3, O4–H5; formed N1–H5, C3–O4; activation energy 217 ± 9 kJ/mol; ΔE 1 ± 4 kJ/mol